Calculated relative energies of isomers, eV (gas phase, no zero-point energy; best shapes found; ±0.03 eV)

N#CCCC(Cl)CF < N=C1CCCC1(F)Cl < CCC(Cl)(C#N)CF < C=C(Cl)CCC(=N)F < C=C(Cl)C(=N)CCF < N=C1CCC1(Cl)CF
0.00, 0.10, 0.24, 0.40, 0.78, 0.94

---

C/N=C1/C(C)CCN1O < CN[C@]12ON1CC[C@H]2C < C/N=C1/C(C)CC[NH+]1[O-]
0.00, 0.15, 0.94

---

C/C=C(C)\C(N)=C(/C)O < C=C(CC)/C(N)=C(\C)O < C=C(O)/C(N)=C(\C)CC < CCC1(C)CC(O)=C1N < C=C([O-])C(=[NH2+])C(C)CC
0.00, 0.09, 0.21, 0.48, 0.65

---

CN[C@]1(P)CS[C@H](C)[C@H]1O < CNC(=P)CSC(C)CO < C/N=C(/P)CSC(C)CO < C/N=C(/P)CSCCCO < C[C@H](CO)SC[C@H]1PN1C
0.00, 0.21, 0.64, 0.73, 0.76

---

N=C1C[C@H]2[C@@H](C=O)N12 < C=C1N=CC=CON1 < C1=CC2CC(=N2)NO1
0.00, 0.54, 2.37

---

C=C(C)CCC[SiH2]F < CC1(F)CCC[SiH2]C1 < C=C(F)CCC[SiH2]C
0.00, 0.84, 1.75

---

C/C(S)=C/C(=O)C(S)CN < CC(=S)/C=C(\O)C(S)CN < CC(=S)/C=C(/O)C(S)CN < C[C@H](S)C1=C(O)[C@@H](CN)S1 < C/C(S)=C\[C@]1(O)S[C@@H]1CN < CC(S)=C=C(O)C(S)CN
0.00, 0.09, 0.35, 0.62, 0.80, 1.34

---

CC(=O)C1=CC[C@](C)(O)[C@H]1N < C/C(O)=C1\C=C[C@](C)(O)[C@H]1N < CC(=O)C/C=C(\CN)C(C)=O < C/C=C(/C(C)=O)C(N)C(C)=O
0.00, 0.16, 0.30, 0.32

---

C=C=CC(=[NH2+])OC(C)=O < C=C1C=C(N)OC(C)=[O+]1 < C=C1CC(=N)OC(C)=[O+]1 < C#C/C=C(\[NH3+])OC(C)=O < C=C=CC(=[NH2+])OC(=C)O < C/C=[O+]/CC#CC(N)=O < C=C=C=C(N)OC(C)=[OH+]
0.00, 0.22, 0.37, 0.98, 1.02, 1.69, 1.74

---

CC(NC=O)C(=N)N < CC1NCON=C1N < CC1NCONC1=N < CC(C#N)NCON < C=NC(C)C(=N)NO < C[C@H]1N2CON[C@@]12N
0.00, 2.19, 2.52, 2.72, 2.80, 3.37